Isomers by computed energy, kJ/mol (electronic energies, gas phase; best shapes found)

CC(C)(C)[n+]1ccc[nH]1  0
CC(C)(C)[N+]#C/C=C\N  36 ± 3
CC(C)(C)[N+]#CCC=N  107 ± 3

---

CC1=NC(F)N(CO)N1  0
C/C=N/C(F)N(N)C=O  13 ± 3
CC1=NC(F)N(N)CO1  21 ± 3
C=[N+](N)C(F)/N=C(/C)[O-]  110 ± 3
CC(/N=C/F)OCN=N  128 ± 3
CC1=N[C-](F)N([NH3+])CO1  338 ± 3

---

CO/C(O)=[NH+]/[S-]  0
COS/N=C\O  36 ± 9
CO/C=N\SO  56 ± 9
COC(O)N=S  114 ± 9

---

CC(C=N)(CF)NCF  0
C/C(=C/F)C(N)NCF  10 ± 3
C=C(CF)C(N)NCF  25 ± 3
C[C@]1(CF)[C@@H](N)N1CF  61 ± 3
C/C(CF)=[N+](\[CH-]N)CF  181 ± 3